Calculated barriers (gas phase, electronic energies; relative to the pair in contact; ±3 kJ/mol)

reactant: C=[N+]([O-])[O-].O=C(Cl)CCCl
product: C=[N+]([O-])OC(=O)CCCl.[Cl-]
barrier: 5 kJ/mol

reactant: C=[N+]([O-])[O-].O=C(Cl)CCCl
product: C=[N+]([O-])O.[O-]/C(Cl)=C\CCl
barrier: 27 kJ/mol

reactant: C=[N+]([O-])[O-].O=C(Cl)CCCl
product: C=[N+]([O-])O.[O-]/C(Cl)=C/CCl
barrier: 43 kJ/mol

reactant: C=[N+]([O-])[O-].O=C(Cl)CCCl
product: C=[N+]([O-])OCCC(=O)Cl.[Cl-]
barrier: 73 kJ/mol

reactant: C=[N+]([O-])[O-].O=C(Cl)CCCl
product: C[N+](=O)[O-].O=C(Cl)C[CH-]Cl
barrier: 132 kJ/mol

reactant: C=[N+]([O-])[O-].O=C(Cl)CCCl
product: C=[N+]([O-])OCCCl.[C-]#[O+].[Cl-]
barrier: 177 kJ/mol

reactant: C=[N+]([O-])[O-].O=C(Cl)CCCl
product: O=[N+]([O-])CCCCl.[C-]#[O+].[Cl-]
barrier: 205 kJ/mol


reactant: COC(=O)CN=C=[N-].F
product: COC(=O)C/N=C(/[NH-])F
barrier: 113 kJ/mol

reactant: COC(=O)CN=C=[N-].F
product: CF.N=C=NCC(=O)[O-]
barrier: 309 kJ/mol


reactant: CCCC#C[O-].N
product: CC/C=C/[C-]=O.N
barrier: 166 kJ/mol